Reactions found by calculation (electronic energies, gas phase; reactants and products apart)

C[C:5](=O)[O:4][CH2:3][O:2]/C=[CH:1]/N → C[C:5](=O)[CH:1](N)C=[O:2].[CH2:3]=[O:4] (loss of formaldehyde): broken O2–C3, O4–C5; formed C1–C5; barrier 229 ± 3 kJ/mol   ΔE = 69 ± 3 kJ/mol

N/[CH:1]=[CH:2]/OCOC([CH3:3])=[O:4] → N[CH:1]1[CH2:2]OCOC(=[CH2:3])[O:4]1 (rearrangement): broken C3–H5; formed C1–O4, C2–H5; barrier 235 ± 3 kJ/mol   ΔE = 50 ± 3 kJ/mol

CC(=O)OCO/[CH:1]=C/[NH2:2] → CC(=O)OCO[CH2:1]C=[NH:2] ([1,3] hydrogen shift): broken N2–H3; formed C1–H3; barrier 281 ± 3 kJ/mol   ΔE = -15 ± 3 kJ/mol

N/C=C/OCOC([CH3:1])=[O:2] → N/C=C/OCOC(=[CH2:1])[OH:2] ([1,3] hydrogen shift): broken C1–H3; formed O2–H3; barrier 323 ± 3 kJ/mol   ΔE = 122 ± 3 kJ/mol

N/C=C/OC[O:1][C:2](=O)[CH3:3] → N/C=C/OC[OH:1].O=[C:2]=[CH2:3] (loss of ketene): broken O1–C2, C3–H4; formed O1–H4; barrier 334 ± 3 kJ/mol   ΔE = 161 ± 3 kJ/mol

CC(=O)O[CH2:3][O:2]/[CH:1]=C/N → CC(=O)O[CH:3]=[O:2].NC=[CH2:1] (fragmentation): broken C1–O2, C3–H4; formed C1–H4; barrier 423 ± 3 kJ/mol   ΔE = -1 ± 3 kJ/mol

* * *

C[CH2:1][C:2](=O)[O:3]P(O)(O)=[O:4] → C[CH:1]=[C:2]=O.OP(O)(=[O:3])[OH:4] (fragmentation): broken C1–H5, C2–O3; formed O4–H5; barrier 180 ± 3 kJ/mol   ΔE = 144 ± 3 kJ/mol

CCC(=O)OP(=O)([OH:1])[OH:2] → CCC(=O)OP(=O)([OH2+:1])[O-:2] ([1,3] hydrogen shift): broken O2–H3; formed O1–H3; barrier 211 ± 3 kJ/mol   ΔE = 130 ± 3 kJ/mol

CCC(=O)[O:1]P(=O)(O)[OH:2] → CCC(=O)[OH+:1]P(=O)(O)[O-:2] ([1,3] hydrogen shift): broken O2–H3; formed O1–H3; barrier 222 ± 3 kJ/mol   ΔE = 138 ± 3 kJ/mol

* * *

B1NC1[C:4]#[N:3].F[C@H]1N[C@H:1]1N=[S:2] → F[C@H]1N/[C:1]1=N/[S:2][C:4]([C@@H]1BN1)=[NH:3] (addition): broken C1–H5; formed S2–C4, H5–N3; barrier 101 ± 9 kJ/mol   ΔE = -90 ± 9 kJ/mol

* * *

C=[C:1]1C(C)=C(Cl)[S:2]1 → C=[C:1]=C(C)C(Cl)=[S:2] (ring opening): broken C1–S2; barrier 130 ± 2 kJ/mol   ΔE = 29 ± 2 kJ/mol

C=[C:1]1S[C:2]([Cl:3])=[C:4]1C → C=[C:1]1S/[C:2]1=[C:4](/C)[Cl:3] (rearrangement): broken C1–C4, C2–Cl3; formed C1–C2, Cl3–C4; barrier 432 ± 2 kJ/mol   ΔE = 51 ± 2 kJ/mol

* * *

CN(POC#[C:2]Cl)[SH:1] → CN(P[O+]=C=[CH:2]Cl)[S-:1] ([1,6] hydrogen shift): broken S1–H3; formed C2–H3; barrier 139 ± 9 kJ/mol   ΔE = 86 ± 9 kJ/mol

CN(S)[PH:1][O:2]C#[C:3]Cl → CN(S)[PH:1][C:3](Cl)=C=[O:2] ([1,3] shift of a group): broken P1–O2; formed P1–C3; barrier 150 ± 2 kJ/mol   ΔE = -114 ± 2 kJ/mol

* * *

Nc1ccc([CH2:3][O:2]/C=[CH:1]/N)[cH:4]c1 → NC1=C[C@@H:4]([C@@H:1](N)C=[O:2])C(=[CH2:3])C=C1 ([3,3] sigmatropic shift): broken O2–C3; formed C1–C4; barrier 141 ± 4 kJ/mol   ΔE = 42 ± 4 kJ/mol

Nc1ccc(CO/[CH:1]=C/[NH2:2])cc1 → Nc1ccc(CO[CH2:1]C=[NH:2])cc1 ([1,3] hydrogen shift): broken N2–H3; formed C1–H3; barrier 277 ± 4 kJ/mol   ΔE = -10 ± 4 kJ/mol

Nc1c[cH:4]c(CO/[CH:2]=[CH:1]/N)c[cH:3]1 → NC1=C[C@H:4]2C3=C[C@@H:3]1[C@H:2](OC3)[C@H:1]2N (rearrangement): formed C1–C4, C2–C3; barrier 287 ± 4 kJ/mol   ΔE = 252 ± 4 kJ/mol

N/C=C/OCc1ccc([NH2:2])[cH:1]c1 → N/C=C/OCC1=C[CH2:1]C(=[NH:2])C=C1 (hydrogen shift): broken N2–H3; formed C1–H3; barrier 347 ± 4 kJ/mol   ΔE = 112 ± 4 kJ/mol

Nc1cc[c:2](CO/C=C/[NH2:1])cc1 → [NH2+]=C1C=C[CH:2](CO/C=C/[NH-:1])C=C1 (hydrogen shift): broken N1–H3; formed C2–H3; barrier 415 ± 9 kJ/mol   ΔE = 245 ± 9 kJ/mol